Calculated reactions, lowest barriers found (electronic energies, gas phase; products apart)

Reactions of C=C(CO)/C(C)=C(/C)N
- CC1=C(CO)CC1(C)N: Ea = 50.2 ± 0.6 kcal/mol, ΔE 8.0 ± 0.7 kcal/mol  (ring closure (ring of 4))
- CC(=N)/C(C)=C(/C)CO: Ea = 62.6 ± 0.7 kcal/mol, ΔE -5.0 ± 0.6 kcal/mol  ([1,5] hydrogen shift)
- CC(=N)[C@@]1(C)C[C@@H]1CO: Ea = 66.2 ± 2.1 kcal/mol, ΔE 4.5 ± 0.6 kcal/mol
- C=C1CO[C@@]1(C)[C@H](C)N: Ea = 77.2 ± 0.7 kcal/mol, ΔE 12.5 ± 0.6 kcal/mol
- C=C/C(C)=C(/C)N.C=O: Ea = 92.2 ± 0.6 kcal/mol, ΔE 19.1 ± 0.6 kcal/mol  (loss of formaldehyde)